Calculated reactions, lowest barriers found (gas phase, no zero-point energy; reactants and products apart; closed-shell steps only)

Reactions of O=COC1CCC1

| product | barrier (kcal/mol) | reaction energy (kcal/mol) | kind |
|---|---|---|---|
| C1=CCC1.O=CO | 55 ± 1 | 22 ± 1 | loss of formic acid |
| C=C.C=COC=O | 70 ± 2 | 28 ± 1 | retro-[2+2] cycloaddition |
| OC1CCC1.[C-]#[O+] | 71 ± 1 | 13 ± 1 | loss of carbon monoxide |
| O=CCCCC=O | 76 ± 1 | -2 ± 1 |  |
| C1CCC1.O=C=O | 83 ± 1 | -15 ± 1 | loss of carbon dioxide |
| C=C(CC)OC=O | 86 ± 2 | -3 ± 1 |  |
| O=C[C@@H]1C[C@H](O)C1 | 116 ± 1 | 11 ± 1 |  |

---

Reactions of C[C@H]1[SiH2]CO[C@@H]1F

| product | barrier (kcal/mol) | reaction energy (kcal/mol) | kind |
|---|---|---|---|
| CC1=COC[SiH2]1.F | 50 ± 1 | 14 ± 1 | loss of hydrogen fluoride |
| C[C@H]1[SiH-]C[OH+][C@@H]1F | 78 ± 1 | 69 ± 1 | hydrogen shift |
| C/C(=C\F)[SiH2]CO | 80 ± 1 | 15 ± 1 |  |
| CC(CF)[SiH2]C=O | 94 ± 2 | 13 ± 1 |  |

---

Reactions of C=C1S[C@H](F)[C@@]1(C)O

| product | barrier (kcal/mol) | reaction energy (kcal/mol) | kind |
|---|---|---|---|
| C[C@]12O[C@@]1(C)S[C@@H]2F | 59 ± 1 | 12 ± 1 |  |
| C=C1SC(F)C1=C.O | 74 ± 1 | 17 ± 1 | loss of water |
| C=C1SC(F)=C1C.O | 81 ± 1 | 20 ± 1 | loss of water |
| C/C(O)=C\F.C=C=S | 83 ± 2 | 33 ± 1 | retro-[2+2] cycloaddition |
| C=C(SCF)C(C)=O | 83 ± 1 | -4 ± 1 |  |

---

Reactions of CC(C)=C(C=O)SS

| product | barrier (kcal/mol) | reaction energy (kcal/mol) | kind |
|---|---|---|---|
| C=C(C)/C(=C\O)SS | 31 ± 1 | 7 ± 1 | [1,5] hydrogen shift |
| CC(C)=C1SSC1O | 38 ± 1 | 5 ± 1 |  |
| CC(C)(S)C(=S)C=O | 49 ± 1 | 5 ± 1 | [1,3] shift of a group |
| C=C(C)C(=S)C=O.S | 50 ± 1 | 26 ± 1 | loss of hydrogen sulfide |

---

Reactions of CC1=NC(C)C(=O)CC1=O

| product | barrier (kcal/mol) | reaction energy (kcal/mol) | kind |
|---|---|---|---|
| CC1=NC(C)C(=O)C=C1O | 64 ± 1 | 1 ± 1 | [1,3] hydrogen shift |
| CC1=NC(C)=C(O)CC1=O | 69 ± 1 | 5 ± 1 | [1,3] hydrogen shift |
| C=C1NC(C)C(=O)CC1=O | 69 ± 1 | 5 ± 1 | [1,3] hydrogen shift |
| CC1=N[C@]2(C)O[C@@H]2CC1=O | 72 ± 2 | 18 ± 1 |  |

---

Reactions of C/C=C/C(F)CS

| product | barrier (kcal/mol) | reaction energy (kcal/mol) | kind |
|---|---|---|---|
| C=S.CC/C=C/F | 48 ± 1 | 31 ± 1 |  |
| CC[C@H]1SC[C@@H]1F | 56 ± 2 | -4 ± 1 |  |
| C[C@H]1C[C@@H](F)CS1 | 56 ± 2 | -18 ± 1 |  |
| C[C@H]1C[C@H](F)CS1 | 58 ± 2 | -19 ± 1 |  |
| C/C=C/C=C/S.F | 63 ± 1 | 9 ± 1 | loss of hydrogen fluoride |
| C[C@H]1[C@H](F)[C@H]1CS | 71 ± 2 | 12 ± 1 |  |
| C=C/C=C/CS.F | 73 ± 1 | 12 ± 1 | loss of hydrogen fluoride |
| CC=C=CCS.F | 73 ± 1 | 26 ± 1 | loss of hydrogen fluoride |
| CC1=CC(F)CS1.[H][H] | 99 ± 1 | 14 ± 1 | loss of hydrogen |

---

Reactions of COC(C)(C)C(C)(C#N)C=O

| product | barrier (kcal/mol) | reaction energy (kcal/mol) | kind |
|---|---|---|---|
| COC(C)(C)C(C)C#N.[C-]#[O+] | 75 ± 1 | -3 ± 1 | loss of carbon monoxide |
| C=C(C#N)C(C)(C)OC.C=O | 75 ± 1 | 28 ± 1 | loss of formaldehyde |

---

Reactions of C=C[C@H](C)[C@@](C)(F)Br

| product | barrier (kcal/mol) | reaction energy (kcal/mol) | kind |
|---|---|---|---|
| Br.C=C/C(C)=C(\C)F | 48 ± 1 | 16 ± 1 | loss of hydrogen bromide |
| C=C[C@@](C)(F)[C@H](C)Br | 62 ± 1 | 0 ± 1 |  |
| C=CC(C)C(=C)Br.F | 63 ± 1 | 18 ± 1 | loss of hydrogen fluoride |
| C/C=C/C.C=C(F)Br | 67 ± 1 | 31 ± 1 |  |
| C=C/C(C)=C(/C)Br.F | 68 ± 1 | 12 ± 1 | loss of hydrogen fluoride |
| C=CC(Br)C(C)(C)F | 69 ± 1 | -1 ± 1 |  |
| C[C@H]1[C@H](CF)[C@@]1(C)Br | 83 ± 1 | 10 ± 1 |  |

---

Reactions of C#CC(CC)CCOC

| product | barrier (kcal/mol) | reaction energy (kcal/mol) | kind |
|---|---|---|---|
| C=C=CCC.C=COC | 58 ± 1 | 20 ± 1 |  |
| C=C.C=C=CCCOC | 60 ± 1 | 26 ± 1 | loss of ethylene |
| C/C=C1\OCCC1CC | 83 ± 1 | -39 ± 1 |  |
| C=C1[C@H](CC)[C@H]1COC | 84 ± 2 | 4 ± 1 |  |
| C#CC(CC)CC.C=O | 90 ± 2 | 9 ± 1 | loss of formaldehyde |
| C=C1[C@H](C)[C@@H]1CCOC | 104 ± 1 | 6 ± 1 |  |
| C#C.C/C=C\CCOC | 108 ± 1 | 28 ± 1 | loss of acetylene |

---

Reactions of CC(Br)C(N)=O.SC1=COPC1

| product | barrier (kcal/mol) | reaction energy (kcal/mol) | kind |
|---|---|---|---|
| CC(Br)C(=N)O.SC1=COPC1 | 17 ± 1 | 12 ± 1 |  |
| C[C@H](Br)[C@@](N)(O)[C@H]1OPCC1=S | 26 ± 1 | -2 ± 1 | addition |
| C[C@H](Br)[C@](N)(O)SC1=COPC1 | 28 ± 1 | 1 ± 1 | addition |
| C[C@H](Br)C(=N)O[C@@H]1OPC[C@H]1S | 34 ± 1 | -5 ± 1 | addition |
| C[C@H](Br)C(=N)O[C@H]1OPC[C@@H]1S | 39 ± 1 | -4 ± 1 | addition |
| C[C@H](Br)[C@@H](N)O[C@@H]1OPCC1=S | 44 ± 1 | 5 ± 1 | addition |
| C/C(Br)=C(\N)OC1(S)COPC1 | 50 ± 1 | 15 ± 1 | addition |

---

Reactions of CC(N)C(=O)C=O

| product | barrier (kcal/mol) | reaction energy (kcal/mol) | kind |
|---|---|---|---|
| CC=N.O=C=CO | 51 ± 1 | 42 ± 1 |  |
| CC(=[NH2+])/C([O-])=C\O | 62 ± 2 | 21 ± 1 | [1,4] hydrogen shift |
| CC(N)[C]O.[C-]#[O+] | 64 ± 1 | 47 ± 1 | loss of carbon monoxide |
| N[C@H]1C[C@]1(O)C=O | 66 ± 1 | 12 ± 1 |  |
| C=CN.O=CC=O | 72 ± 1 | 28 ± 1 |  |
| C/C(N)=C(\O)C=O | 73 ± 1 | -5 ± 1 | [1,3] hydrogen shift |
| C=O.CC=N.[C-]#[O+] | 74 ± 1 | 25 ± 1 |  |

---

Reactions of CCC(=O)CC(O)CC

| product | barrier (kcal/mol) | reaction energy (kcal/mol) | kind |
|---|---|---|---|
| C=C(O)CC.CCC=O | 42 ± 1 | 27 ± 1 |  |
| CC[C@H]1C[C@](O)(CC)O1 | 53 ± 1 | 14 ± 1 |  |
| C/C=C/O.C=C(O)CC | 66 ± 1 | 36 ± 1 |  |
| CC.CCC1CC(=O)O1 | 88 ± 1 | 13 ± 1 | loss of ethane |
| CC.CCC(=O)CC=O | 94 ± 1 | 18 ± 1 | loss of ethane |
| C=C=O.CC.CCC=O | 95 ± 1 | 44 ± 1 |  |
| CCC(C)=O.CCC=O | 95 ± 1 | 16 ± 1 |  |